[1,5] hydrogen shift: 10 computed examples (electronic energies, gas phase; closed-shell steps only; from a machine-learned potential)

(reaction energy, barrier; kcal/mol)
CC/C=C\C1=C=CCCO1 | C/C=C/C=C1\C=CCCO1 | -43 ± 1 | 9 ± 1
C=C(N)NC(C)S | C/C(N)=[NH+]/C(C)[S-] | -1 ± 1 | 24 ± 1
CSCO/C(O)=C(\O)C=N | CSCOC(=O)/C(O)=C\N | -19 ± 1 | 29 ± 1
CC1=C(C(=S)CBr)NO1 | C=C1ON/C1=C(/S)CBr | +7 ± 1 | 32 ± 1
C/C=C/N=C\N | CC/C=N\C=N | +4 ± 1 | 34 ± 1
C=C(C)C(O)=C=CO | CC(C)=C(O)C#CO | +8 ± 1 | 48 ± 1
CC#CC(C)(Cl)N(C)C | C=C=[C-]C(C)(Cl)[NH+](C)C | +56 ± 1 | 65 ± 1
C/N=C1\CP(O)C(F)C1=N | C=NC1=C(N)C(F)P(O)C1 | -5 ± 1 | 76 ± 2
C=C1C=CCC1=C=C=NC | CN=C=C=C1C=CC=C1C | -2 ± 1 | 82 ± 1
C/C=C1\N=CNCO1 | C=CC1=NCNCO1 | 0 ± 1 | 87 ± 1